Isomers by computed energy, kcal/mol (gas phase, electronic energies; best shapes found; from a machine-learned potential)

C=C(C)BO[C@@H]1C[C@]1(S)Br  0.0
C=C(C)[BH2-][OH+]C(=C)C(=S)Br  35.9 ± 0.7
C[C@@]12[BH2-][O+]1[C@@]1(C2)C[C@]1(S)Br  46.5 ± 0.7
C=C(C)[BH2-]/[O+]=C1\CC1(S)Br  60.5 ± 0.7
C=C(C)[BH2-]OC(=C)C(=[SH+])Br  65.0 ± 0.7

O/N=C\C1OCO[SiH2]1  0.0
O[NH+]1CC2OCO[Si-]21  13.9 ± 0.6
O=CC1CO[SiH-][NH+]1O  15.3 ± 0.6
ON/C=C/OC[O+]=[SiH-]  48.6 ± 0.6

CCS[SiH](C#CCl)SC  0.0
CS[SiH]1[C-]2C(Cl)CC[S+]21  29.3 ± 0.7
CC[S+]1[C-]2C(Cl)CS[SiH]21  31.0 ± 0.6

CC#CC(=O)NCC  0.0
CCNC(C)=C=C=O  4.0 ± 0.6
CC#C/C(O)=N\CC  11.9 ± 0.6
C/C=C1\O\C1=N/CC  33.9 ± 0.6

c1cnccn1  0.0
C=C/N=C\C#N  27.2 ± 0.5
[C-]#[N+]C=C=NC  58.3 ± 0.5
C1=CN=CCN=1  71.5 ± 0.4
[C]1C=NCC=N1  75.2 ± 0.4

C[C@@H]1C[C@@](C)(N)C=N1  0.0
C=C1C[C@@H](C)N[C@@H]1N  8.3 ± 0.6
C=C(C)C(N)/N=C/C  17.0 ± 0.6
C[C@@H]1C[C@@](C)(C=N)N1  19.9 ± 0.6
C[C@@H]1CC([C@@H](C)N)=N1  20.6 ± 0.6
C=CC[C@]1(C)N[C@@H]1N  30.6 ± 0.6
C[C@@H]1C[C@@]2(C)[C@@H](N)N12  34.7 ± 0.6

C[C@@H]1C[C@@H](C)[C@H](CN)O1  0.0
CC[C@H]1NC[C@H](O)[C@@H]1C  1.3 ± 0.6
C/C=C\[C@@H](C)[C@@H](O)CN  11.1 ± 0.6

C=C1OCN(C)C1=C  0.0
C=C1OC[N+](=C)[C-]1C  20.0 ± 0.6
C#CC(=C)N(C)CO  26.1 ± 0.6
CN1COC2=C1CC2  35.9 ± 0.6

CC(=O)CC(C)(C)C(C)=O  0.0
C=C1CC(C)(C)C(C)(O)O1  6.1 ± 0.4
CC1=CC(C)(C)C(C)(O)O1  6.2 ± 0.4
C=C1OC(C)(O)CC1(C)C  6.4 ± 0.4
C=C(O)C(C)(C)CC(C)=O  12.1 ± 0.4

O=C1CCC2=NOC2=C1F  0.0
O=C1C(F)=C2CC=C2N1O  11.3 ± 0.8
O=C1C(F)=C2CCC2=[N+]1[O-]  20.1 ± 0.8
O=C/C(F)=C1/CC=C1N=O  28.5 ± 2.1
O=C=C(F)C1=C(N=O)CC1  31.9 ± 0.8